Calculated relative energies of isomers, kcal/mol (gas phase, electronic energies; best shapes found)

isomer,energy
CC(=O)CCC#CC(N)=O,0.0
C/C(O)=C/CC#CC(N)=O,10.5 ± 0.7
CC(=O)CCC#CC(=N)O,11.6 ± 0.7
CC1(O)CC=C=C1C(N)=O,36.1 ± 2.1
CC12CCC(=C=C(N)O1)O2,47.2 ± 0.7